Easiest reactions found, calculated (gas phase, electronic energies; products apart; closed-shell steps only; from a machine-learned potential)

From COC1(C)CN=NO1
* C=[N+]=[N-].COC(C)=O, reaction energy -6.3 ± 0.6 kcal/mol, Ea = 18.3 ± 0.6 kcal/mol
* CCC(=O)OC.N#N, reaction energy -77.3 ± 0.6 kcal/mol, Ea = 26.8 ± 0.6 kcal/mol
* CC(=O)CN(C)N=O, reaction energy 2.0 ± 0.6 kcal/mol, Ea = 85.6 ± 0.6 kcal/mol


From CC(=O)O[C@@H]1C(=O)N[C@@H]1c1ccc(N)cc1
* CC(=O)O/C=C(\[O-])NC=C1C=CC(=[NH2+])C=C1, reaction energy 28.4 ± 1.1 kcal/mol, Ea = 47.6 ± 1.1 kcal/mol
* CC(=O)O[C@@H]1C(O)=N[C@@H]1c1ccc(N)cc1, reaction energy 15.4 ± 1.1 kcal/mol, Ea = 64.1 ± 1.1 kcal/mol
* CC(=O)OCC(N=C=O)c1ccc(N)cc1, reaction energy -7.9 ± 1.1 kcal/mol, Ea = 101.9 ± 1.1 kcal/mol


From CC(=O)N[C@@H]1C(=O)N[C@H]1S(C)(=O)=O
* C/C([O-])=N/[C@@H]1C(O)=[NH+][C@H]1S(C)(=O)=O, reaction energy 48.9 ± 0.9 kcal/mol, Ea = 52.9 ± 0.9 kcal/mol
* CC(=O)N/C=C/S(C)(=O)=O.N=C=O, reaction energy 7.8 ± 0.9 kcal/mol, Ea = 58.5 ± 0.9 kcal/mol
* CC(=O)NC1C(=O)NC1=S(C)(=O)O, reaction energy 53.7 ± 0.9 kcal/mol, Ea = 61.9 ± 0.9 kcal/mol
* CC(=O)NCC(N=C=O)S(C)(=O)=O, reaction energy -7.5 ± 0.9 kcal/mol, Ea = 97.0 ± 0.9 kcal/mol


From C=C1OC=C(N)[C@H]2C[C@@H]1C2
* C=C1OCC(=N)[C@H]2C[C@@H]1C2, reaction energy -5.1 ± 0.7 kcal/mol, Ea = 60.6 ± 0.7 kcal/mol
* C[C@@]12O[C@@H]1C(=N)[C@H]1C[C@@H]2C1, reaction energy -6.1 ± 0.7 kcal/mol, Ea = 69.7 ± 0.7 kcal/mol
* C#C[C@H]1C[C@@H](/C(N)=C\O)C1, reaction energy 22.9 ± 0.7 kcal/mol, Ea = 78.4 ± 0.7 kcal/mol


From C/C(N)=C/C(O)(F)CNCN
* CC(=N)/C=C(\O)CNCN.F, reaction energy 13.6 ± 0.8 kcal/mol, Ea = 25.9 ± 0.8 kcal/mol
* CC(=N)/C=C(/O)CNCN.F, reaction energy 13.4 ± 0.8 kcal/mol, Ea = 26.5 ± 0.8 kcal/mol
* CC(=N)/C=C(\F)CNCN.O, reaction energy 22.2 ± 0.8 kcal/mol, Ea = 48.1 ± 0.8 kcal/mol
* C=NCC(O)(F)/C=C(/C)N.N, reaction energy 11.1 ± 0.8 kcal/mol, Ea = 57.4 ± 0.8 kcal/mol
* C/C(N)=C/C(O)(F)CN.C=N, reaction energy 15.4 ± 0.8 kcal/mol, Ea = 57.4 ± 0.8 kcal/mol
* C/C(N)=C/C(=O)F.CNCN, reaction energy -3.1 ± 0.8 kcal/mol, Ea = 83.5 ± 0.8 kcal/mol
* CC(N)=C=C(F)CNCN.O, reaction energy 39.9 ± 0.8 kcal/mol, Ea = 87.3 ± 0.8 kcal/mol


From C=C(C)[C@@H]1NC(=O)[C@H]1C(C)(C)C
* C=C(C)/C=C/C(C)(C)C.N=C=O, reaction energy 9.2 ± 0.8 kcal/mol, Ea = 47.8 ± 0.9 kcal/mol
* C=C(C)[C@H]1[C@H](C(C)(C)C)N1C=O, reaction energy 20.9 ± 0.8 kcal/mol, Ea = 98.4 ± 0.9 kcal/mol
* C.C=C(C)C1NC(=O)C1=C(C)C, reaction energy 19.4 ± 0.8 kcal/mol, Ea = 107.5 ± 0.8 kcal/mol


From C#C[C@@H]1C(=O)N[C@H]1CF
* C#C/C=C([O-])/[NH+]=C/CF, reaction energy 28.6 ± 0.6 kcal/mol, Ea = 47.5 ± 0.6 kcal/mol
* C#C/C=C/CF.N=C=O, reaction energy 7.9 ± 0.6 kcal/mol, Ea = 63.6 ± 0.6 kcal/mol
* C=C=CC(CF)N=C=O, reaction energy -8.9 ± 0.6 kcal/mol, Ea = 83.4 ± 0.7 kcal/mol
* C#CCC(CF)N=C=O, reaction energy -9.1 ± 0.6 kcal/mol, Ea = 95.4 ± 0.6 kcal/mol


From C[C@@H]1C(=O)N[C@@H]1Cl
* CC1C=NC1=O.Cl, reaction energy 30.4 ± 0.5 kcal/mol, Ea = 43.1 ± 0.5 kcal/mol
* CC(C=N)C(=O)Cl, reaction energy 3.5 ± 0.5 kcal/mol, Ea = 47.0 ± 0.5 kcal/mol
* C/C=C\Cl.N=C=O, reaction energy 11.4 ± 0.5 kcal/mol, Ea = 53.7 ± 0.5 kcal/mol
* CC=C=O.N=CCl, reaction energy 35.3 ± 0.5 kcal/mol, Ea = 63.9 ± 0.6 kcal/mol
* CC(=C=O)C(N)Cl, reaction energy 13.5 ± 0.5 kcal/mol, Ea = 82.2 ± 0.5 kcal/mol
* CC1=C(O)NC1Cl, reaction energy 30.5 ± 0.5 kcal/mol, Ea = 88.9 ± 0.5 kcal/mol